Calculated reactions and barriers (gas phase, electronic energies; reactants and products apart; closed-shell steps only; machine-learned potential)

C[C:1]#[N:2].[SiH4:3]>>C/[CH:1]=[N:2]/[SiH3:3]
broken Si3–H4; formed C1–H4, N2–Si3
barrier 53 ± 1 kcal/mol   energy change -18 ± 1 kcal/mol

CC#[N:1].[SiH4:2]>>C[C][NH:1][SiH3:2]
broken Si2–H3; formed N1–Si2, N1–H3
barrier 60 ± 1 kcal/mol   energy change 17 ± 1 kcal/mol

C[C:1]#[N:2].[SiH4:3]>>C[C:1](=[NH:2])[SiH3:3]
broken Si3–H4; formed C1–Si3, N2–H4
barrier 68 ± 1 kcal/mol   energy change -6 ± 1 kcal/mol

N#C[CH3:1].[SiH4:2]>>N#C[CH2:1][SiH3:2].[H:3][H:4]
broken C1–H3, Si2–H4; formed C1–Si2, H3–H4
barrier 79 ± 1 kcal/mol   energy change 6 ± 1 kcal/mol

---

N#CC[C:1](O)=[O:2].[SiH4:3]>>N#CC[CH:1](O)[O:2][SiH3:3]
broken Si3–H4; formed C1–H4, O2–Si3
barrier 39 ± 1 kcal/mol   energy change -27 ± 1 kcal/mol

N#CCC(=O)[OH:1].[SiH4:2]>>N#CCC(=O)[O:1][SiH3:2].[H:3][H:4]
broken O1–H3, Si2–H4; formed O1–Si2, H3–H4
barrier 45 ± 1 kcal/mol   energy change -15 ± 1 kcal/mol

N#CC[C:1](=O)[OH:2].[SiH4:3]>>N#CC[CH:1]=O.[OH:2][SiH3:3]
broken C1–O2, Si3–H4; formed C1–H4, O2–Si3
barrier 47 ± 1 kcal/mol   energy change -14 ± 1 kcal/mol

---

C[Si](C)(C)[C:1]#[N:2].[SiH4:3]>>C[Si](C)(C)/[CH:1]=[N:2]/[SiH3:3]
broken Si3–H4; formed C1–H4, N2–Si3
barrier 58 ± 1 kcal/mol   energy change -5 ± 1 kcal/mol

C[Si](C)(C)[C:1]#[N:2].[SiH4:3]>>C[Si](C)(C)[C:1](=[NH:2])[SiH3:3]
broken Si3–H4; formed C1–Si3, N2–H4
barrier 68 ± 1 kcal/mol   energy change 5 ± 1 kcal/mol

C[Si:1](C)(C#N)[CH3:2].[SiH4:3]>>C[Si:1](C)(C#N)[SiH3:3].[CH4:2]
broken Si1–C2, Si3–H4; formed Si1–Si3, C2–H4
barrier 78 ± 1 kcal/mol   energy change 1 ± 1 kcal/mol

C[Si](C)(C#N)[CH3:1].[SiH4:2]>>C[Si](C)(C#N)[CH2:1][SiH3:2].[H:3][H:4]
broken C1–H3, Si2–H4; formed C1–Si2, H3–H4
barrier 79 ± 1 kcal/mol   energy change 4 ± 1 kcal/mol

---

COc1ccc([C:1]#[N:2])cc1.[SiH4:3]>>COc1ccc(/[CH:1]=[N:2]/[SiH3:3])cc1
broken Si3–H4; formed C1–H4, N2–Si3
barrier 51 ± 1 kcal/mol   energy change -23 ± 1 kcal/mol

COc1ccc(C#[N:1])[cH:2]c1.[SiH4:3]>>COC1=C[CH2:2]C(=C=[N:1][SiH3:3])C=C1
broken Si3–H4; formed N1–Si3, C2–H4
barrier 59 ± 1 kcal/mol   energy change 13 ± 1 kcal/mol

COc1ccc(C#[N:1])[cH:2]c1.[SiH4:3]>>COC1=C[CH:2]([SiH3:3])C(=C=[NH:1])C=C1
broken Si3–H4; formed N1–H4, C2–Si3
barrier 67 ± 1 kcal/mol   energy change 27 ± 1 kcal/mol

COc1ccc(C#[N:1])cc1.[SiH4:2]>>COc1ccc([C][NH:1][SiH3:2])cc1
broken Si2–H3; formed N1–Si2, N1–H3
barrier 78 ± 1 kcal/mol   energy change 14 ± 1 kcal/mol

---

C[N:4](C)[CH3:3].FC(F)(F)O[C:1]#[N:2]>>C[N:4](C)/[C:1](OC(F)(F)F)=[N:2]\[CH3:3]
broken C3–N4; formed C1–N4, N2–C3
barrier 55 ± 1 kcal/mol   energy change -29 ± 1 kcal/mol

C[N:4](C)[CH3:3].N#[C:1][O:2]C(F)(F)F>>C[N:4](C)[C:1]#N.FC(F)(F)[O:2][CH3:3]
broken C1–O2, C3–N4; formed C1–N4, O2–C3
barrier 56 ± 1 kcal/mol   energy change -19 ± 1 kcal/mol

CN(C)[CH3:3].N#C[O:1][C:2](F)(F)F>>CN(C)[CH2:3][O:1]C#N.F[CH:2](F)F
broken O1–C2, C3–H4; formed O1–C3, C2–H4
barrier 71 ± 1 kcal/mol   energy change -6 ± 1 kcal/mol

---

C[N:3](C)[CH3:4].N#[C:1][Cl:2]>>C[N:3](C)[C:1]#N.[Cl:2][CH3:4]
broken C1–Cl2, N3–C4; formed C1–N3, Cl2–C4
barrier 55 ± 1 kcal/mol   energy change -12 ± 1 kcal/mol

C[N:3](C)[CH3:4].Cl[C:1]#[N:2]>>C[N:3](C)/[C:1](Cl)=[N:2]\[CH3:4]
broken N3–C4; formed C1–N3, N2–C4
barrier 61 ± 1 kcal/mol   energy change -18 ± 1 kcal/mol

---

C[N:4](C)[CH3:3].FC(F)(F)c1ccc([C:1]#[N:2])cc1>>C[N:4](C)/[C:1](c1ccc(C(F)(F)F)cc1)=[N:2]\[CH3:3]
broken C3–N4; formed C1–N4, N2–C3
barrier 76 ± 1 kcal/mol   energy change -6 ± 1 kcal/mol

---

COC[C:1]#[N:2].C[N:3](C)[CH3:4]>>COC/[C:1](=[N:2]/[CH3:4])[N:3](C)C
broken N3–C4; formed C1–N3, N2–C4
barrier 77 ± 1 kcal/mol   energy change -7 ± 1 kcal/mol

CN(C)[CH3:3].C[O:2][CH2:1]C#N>>CN(C)[CH2:3][O:2]C.N#C[CH3:1]
broken C1–O2, C3–H4; formed C1–H4, O2–C3
barrier 91 ± 1 kcal/mol   energy change -10 ± 1 kcal/mol

---

C=CC[C:1]#[N:2].CN(C)[CH3:3]>>C=CC[C:1](=[NH:2])[CH2:3]N(C)C
broken C3–H4; formed C1–C3, N2–H4
barrier 73 ± 1 kcal/mol   energy change -7 ± 1 kcal/mol

C(#[N:1])[CH2:2]C=[CH2:3].CN(C)C>>CN(C)C.[C]1[NH:1][CH2:3]C=[CH:2]1
broken C2–H4; formed N1–C3, N1–H4
barrier 76 ± 1 kcal/mol   energy change 35 ± 1 kcal/mol

CN(C)[CH3:3].N#CC[CH:1]=[CH2:2]>>CN(C)[CH2:3][CH:1](CC#N)[CH3:2]
broken C3–H4; formed C1–C3, C2–H4
barrier 89 ± 1 kcal/mol   energy change -28 ± 1 kcal/mol

CN(C)[CH3:3].N#CC[CH:1]=[CH2:2]>>CN(C)[CH2:3][CH2:2][CH2:1]CC#N
broken C3–H4; formed C1–H4, C2–C3
barrier 92 ± 1 kcal/mol   energy change -26 ± 1 kcal/mol

---

C[P:4](C)[CH3:3].C[Si](C)(C)[C:1]#[N:2]>>C[Si](C)(C)/[C:1](=[N:2]/[CH3:3])[P:4](C)C
broken C3–P4; formed C1–P4, N2–C3
barrier 81 ± 2 kcal/mol   energy change 17 ± 1 kcal/mol

CP(C)[CH3:3].C[Si](C)(C)[C:1]#[N:2]>>CP(C)[CH2:3][C:1]([Si](C)(C)C)=[NH:2]
broken C3–H4; formed C1–C3, N2–H4
barrier 100 ± 1 kcal/mol   energy change 6 ± 1 kcal/mol

---

CS(=O)[C:1]#[N:2].C[P:4](C)[CH3:3]>>CS(=O)/[C:1](=[N:2]/[CH3:3])[P:4](C)C
broken C3–P4; formed C1–P4, N2–C3
barrier 62 ± 1 kcal/mol   energy change -9 ± 1 kcal/mol

---

C[P:4](C)[CH3:3].NC[C:1]#[N:2]>>C[P:4](C)/[C:1](CN)=[N:2]\[CH3:3]
broken C3–P4; formed C1–P4, N2–C3
barrier 75 ± 2 kcal/mol   energy change 3 ± 1 kcal/mol

CP(C)[CH3:3].NC[C:1]#[N:2]>>CP(C)[CH2:3][C:1](CN)=[NH:2]
broken C3–H4; formed C1–C3, N2–H4
barrier 88 ± 1 kcal/mol   energy change -8 ± 1 kcal/mol